Lowest calculated barriers found (gas phase, no zero-point energy; reactants and products apart; closed-shell steps only; machine-learned potential)

Reactant: CC(C=O)Oc1ccccc1
Product: C/C=C/OC1C=CC=CC1=O
Barrier: 53.5 ± 0.4 kcal/mol
Reaction energy: 31.6 ± 0.5 kcal/mol

Reactant: CC(C=O)Oc1ccccc1
Product: C=CC=O.O=C1C=CC=CC1
Barrier: 55.6 ± 0.4 kcal/mol
Reaction energy: 32.8 ± 0.4 kcal/mol

Reactant: CC(C=O)Oc1ccccc1
Product: C[C@@H]1OC2=C[C@H]3C=C[C@@H]2[C@@H]1O3
Barrier: 64.6 ± 0.4 kcal/mol
Reaction energy: 55.3 ± 0.5 kcal/mol

Reactant: CC(C=O)Oc1ccccc1
Product: CC=C=O.O=C1C=CC=CC1
Barrier: 73.9 ± 0.5 kcal/mol
Reaction energy: 33.4 ± 0.5 kcal/mol

Reactant: CC(C=O)Oc1ccccc1
Product: C=COc1ccccc1.C=O
Barrier: 86.7 ± 0.4 kcal/mol
Reaction energy: 31.3 ± 0.4 kcal/mol

Reactant: CS(=O)(=O)CC(=O)OO.P
Product: CS(=O)(=O)CC(=O)O.O=[PH3]
Barrier: 13.2 ± 0.7 kcal/mol
Reaction energy: -75.5 ± 0.7 kcal/mol

Reactant: CS(=O)(=O)CC(=O)OO.P
Product: CS(=O)(O)(P)CC(=O)OO
Barrier: 63.5 ± 0.7 kcal/mol
Reaction energy: 51.0 ± 0.7 kcal/mol

Reactant: CS(=O)(=O)CC(=O)OO.P
Product: CS(=O)(=O)CC(OO)OP
Barrier: 69.1 ± 0.7 kcal/mol
Reaction energy: -4.6 ± 0.7 kcal/mol

Reactant: CS(=O)(=O)CC(=O)OO.P
Product: CS(=O)(=O)CC=O.OOP
Barrier: 70.2 ± 0.7 kcal/mol
Reaction energy: 10.0 ± 0.7 kcal/mol

Reactant: CS(=O)(=O)CC(=O)OO.P
Product: C[SH](=O)(CC(=O)OO)OP
Barrier: 75.3 ± 0.7 kcal/mol
Reaction energy: 50.1 ± 0.7 kcal/mol

Reactant: C#N.C=C(C)CC(=O)OO
Product: C/C(=C\C(=O)OO)CC=N
Barrier: 32.5 ± 0.7 kcal/mol
Reaction energy: -10.9 ± 0.7 kcal/mol

Reactant: C#N.C=C(C)CC(=O)OO
Product: C=C(CC=N)CC(=O)OO
Barrier: 34.6 ± 0.7 kcal/mol
Reaction energy: -7.7 ± 0.7 kcal/mol

Reactant: C#N.C=C(C)CC(=O)OO
Product: C=NCC(=C)CC(=O)OO
Barrier: 44.5 ± 0.7 kcal/mol
Reaction energy: -0.1 ± 0.7 kcal/mol

Reactant: C#N.C=C(C)CC(=O)OO
Product: C=C(C)CC(=O)OOC=N
Barrier: 52.6 ± 0.7 kcal/mol
Reaction energy: -7.5 ± 0.7 kcal/mol

Reactant: C/C=C/NN.F/C=C\C1CN1
Product: C[C@@H](/C=N/N)[C@@H](CF)[C@H]1CN1
Barrier: 36.1 ± 0.8 kcal/mol
Reaction energy: -32.0 ± 0.8 kcal/mol

Reactant: C/C=C/NN.F/C=C\C1CN1
Product: CC[C@@H](NN)N1C[C@H]1/C=C\F
Barrier: 47.8 ± 0.8 kcal/mol
Reaction energy: -19.9 ± 0.8 kcal/mol

Reactant: C/C=C/NN.F/C=C\C1CN1
Product: C/C=C/N(N)[C@@H](F)C[C@H]1CN1
Barrier: 52.2 ± 0.8 kcal/mol
Reaction energy: -29.4 ± 0.8 kcal/mol

Reactant: COC(C)C=O
Product: C/C=C/O.C=O
Barrier: 58.1 ± 0.2 kcal/mol
Reaction energy: 17.6 ± 0.2 kcal/mol

Reactant: COC(C)C=O
Product: COC1(C)CO1
Barrier: 58.8 ± 0.2 kcal/mol
Reaction energy: 14.1 ± 0.2 kcal/mol

Reactant: COC(C)C=O
Product: C/C=C\O.C=O
Barrier: 59.4 ± 0.2 kcal/mol
Reaction energy: 17.4 ± 0.2 kcal/mol

Reactant: COC(C)C=O
Product: CO/C(C)=C/O
Barrier: 73.7 ± 0.2 kcal/mol
Reaction energy: 7.3 ± 0.2 kcal/mol

Reactant: COC(C)C=O
Product: C=COC.[C-]#[O+].[H][H]
Barrier: 77.9 ± 0.2 kcal/mol
Reaction energy: 33.1 ± 0.2 kcal/mol

Reactant: COC(C)C=O
Product: C=O.CC1CO1
Barrier: 80.8 ± 0.3 kcal/mol
Reaction energy: 31.1 ± 0.2 kcal/mol

Reactant: COC(C)C=O
Product: CC=C=O.CO
Barrier: 82.8 ± 0.2 kcal/mol
Reaction energy: 16.0 ± 0.2 kcal/mol

Reactant: COC(C)C=O
Product: CO[C@@H]1C[C@H]1O
Barrier: 83.2 ± 2.0 kcal/mol
Reaction energy: 20.1 ± 0.2 kcal/mol

Reactant: COC(C)C=O
Product: C.CC(=O)C=O
Barrier: 87.4 ± 2.0 kcal/mol
Reaction energy: -2.5 ± 0.2 kcal/mol

Reactant: C/N=c1\ccoo1.CC1[BH-]2C=[N+]21
Product: CC1N=C[BH-]1/[N+](C)=c1/ccoo1
Barrier: 0.6 ± 0.8 kcal/mol
Reaction energy: -29.2 ± 0.8 kcal/mol

Reactant: CC(=S)[C@@]12N[C@@H]1[C@@H]2F
Product: CC(=S)/C(C=N)=C/F
Barrier: 37.1 ± 2.1 kcal/mol
Reaction energy: -32.6 ± 0.6 kcal/mol

Reactant: CC(=S)[C@@]12N[C@@H]1[C@@H]2F
Product: CC(=S)C(=N)/C=C\F
Barrier: 47.7 ± 0.6 kcal/mol
Reaction energy: -35.6 ± 0.6 kcal/mol

Reactant: CC(=S)[C@@]12N[C@@H]1[C@@H]2F
Product: C=C(S)[C@]12N[C@@H]1[C@@H]2F
Barrier: 63.4 ± 0.6 kcal/mol
Reaction energy: 15.3 ± 0.6 kcal/mol

Reactant: N#CCCC(C=O)C1CCC1
Product: N#CCC/C(=C\O)C1CCC1
Barrier: 73.5 ± 0.8 kcal/mol
Reaction energy: 7.0 ± 0.8 kcal/mol

Reactant: N#CCCC(C=O)C1CCC1
Product: CCC/C=C(/C=O)CCC#N
Barrier: 83.1 ± 0.8 kcal/mol
Reaction energy: -10.7 ± 0.8 kcal/mol

Reactant: C=CCOC=N.S=CCCl
Product: N=CO/C=C/CSCCCl
Barrier: 22.0 ± 0.7 kcal/mol
Reaction energy: -24.3 ± 0.7 kcal/mol

Reactant: C=CCOC=N.S=CCCl
Product: CC(COC=N)S/C=C/Cl
Barrier: 26.3 ± 0.7 kcal/mol
Reaction energy: -24.4 ± 0.7 kcal/mol

Reactant: C=CCOC=N.S=CCCl
Product: N=COCCCS/C=C/Cl
Barrier: 26.7 ± 0.7 kcal/mol
Reaction energy: -24.4 ± 0.7 kcal/mol

Reactant: C=CCOC=N.S=CCCl
Product: N=COCCCC(Cl)C=S
Barrier: 69.7 ± 0.7 kcal/mol
Reaction energy: -26.7 ± 0.7 kcal/mol

Reactant: O=C[C@@H](CCF)[C@@H]1CO1
Product: O=CCC(C=O)CCF
Barrier: 57.8 ± 2.1 kcal/mol
Reaction energy: -22.9 ± 0.6 kcal/mol

Reactant: O=C[C@@H](CCF)[C@@H]1CO1
Product: O=C/C(=C/CO)CCF
Barrier: 58.0 ± 0.6 kcal/mol
Reaction energy: -11.7 ± 0.6 kcal/mol

Reactant: O=C[C@@H](CCF)[C@@H]1CO1
Product: CC(=O)C(C=O)CCF
Barrier: 61.1 ± 2.1 kcal/mol
Reaction energy: -28.0 ± 0.6 kcal/mol

Reactant: O=C[C@@H](CCF)[C@@H]1CO1
Product: C=C[C@H](C=O)[C@@H]1CO1.F
Barrier: 62.7 ± 0.6 kcal/mol
Reaction energy: 14.1 ± 0.6 kcal/mol

Reactant: O=C[C@@H](CCF)[C@@H]1CO1
Product: O[C@H]1[C@H]([C@@H]2CO2)C[C@@H]1F
Barrier: 78.6 ± 2.1 kcal/mol
Reaction energy: 7.0 ± 0.6 kcal/mol

Reactant: O=C[C@@H](CCF)[C@@H]1CO1
Product: C=O.FC/C=C/C1CO1
Barrier: 80.1 ± 0.7 kcal/mol
Reaction energy: 30.5 ± 0.6 kcal/mol

Reactant: CCC1(C)CCCCS1
Product: C=C(CC)CCCCS
Barrier: 70.2 ± 0.7 kcal/mol
Reaction energy: 21.0 ± 0.6 kcal/mol

Reactant: CCC1(C)CCCCS1
Product: C/C=C(\C)CCCCS
Barrier: 71.3 ± 0.6 kcal/mol
Reaction energy: 20.5 ± 0.7 kcal/mol

Reactant: CCC1(C)CCCCS1
Product: CC/C(C)=C/CCCS
Barrier: 75.0 ± 2.1 kcal/mol
Reaction energy: 20.3 ± 0.6 kcal/mol

Reactant: CCC1(C)CCCCS1
Product: CC/C(C)=C\CCCS
Barrier: 75.2 ± 2.1 kcal/mol
Reaction energy: 20.2 ± 0.6 kcal/mol

Reactant: CCC1(C)CCCCS1
Product: CCC(C)CCCC=S
Barrier: 77.3 ± 2.1 kcal/mol
Reaction energy: 21.1 ± 0.6 kcal/mol

Reactant: CCC1(C)CCCCS1
Product: C=CCCC(C)(S)CC
Barrier: 82.9 ± 2.1 kcal/mol
Reaction energy: 21.4 ± 0.6 kcal/mol

Reactant: CCC1(C)CCCCS1
Product: C=C(CC)SCCCC
Barrier: 119.2 ± 0.6 kcal/mol
Reaction energy: 19.9 ± 0.6 kcal/mol

Reactant: CC([SiH3])C=O
Product: C/C=C/O[SiH3]
Barrier: 29.6 ± 0.4 kcal/mol
Reaction energy: -12.8 ± 0.3 kcal/mol

Reactant: CC([SiH3])C=O
Product: C/C=C\O[SiH3]
Barrier: 33.4 ± 0.4 kcal/mol
Reaction energy: -12.8 ± 0.3 kcal/mol

Reactant: CC([SiH3])C=O
Product: CC=C=O.[SiH4]
Barrier: 58.2 ± 0.4 kcal/mol
Reaction energy: 30.6 ± 0.4 kcal/mol

Reactant: CC([SiH3])C=O
Product: C/C([SiH3])=C/O
Barrier: 63.0 ± 0.4 kcal/mol
Reaction energy: 6.3 ± 0.3 kcal/mol

Reactant: CC([SiH3])C=O
Product: C=O.CC=[SiH2]
Barrier: 68.6 ± 0.4 kcal/mol
Reaction energy: 51.1 ± 0.3 kcal/mol

Reactant: CC([SiH3])C=O
Product: CC([SiH3])=C=O.[H][H]
Barrier: 78.3 ± 0.3 kcal/mol
Reaction energy: 28.6 ± 0.3 kcal/mol